[1,4] hydrogen shift, calculated (electronic energies, gas phase; closed-shell steps only)

barrier, reaction energy in kJ/mol
Cc1sc([O-])c(C)[n+]1C>>C=C1C(=O)SC(C)N1C  298 ± 3  -10 ± 3
C=C(NC)C(=O)CN>>CN/C(C)=C(\[O-])C=[NH2+]  226 ± 2  34 ± 3
N=C1C(=O)C(=O)NC1S>>N=C1C(S)=[NH+]C(O)=C1[O-]  419 ± 3  152 ± 9
CC(=O)NCC(=O)/C=C(\C)[O-]>>CC(=O)CC(=O)C/N=C(/C)[O-]  132 ± 3  70 ± 3
C=NC1=NP(C=S)CC1>>C=NC1=CCP(C[S-])#[N+]1  199 ± 3  171 ± 9
C=C=C(C)C(=O)NS>>C=C=C(C)/C(O)=[NH+]/[S-]  48 ± 2  30 ± 2
C/N=C(\Cl)C(=O)O>>C/[NH+]=C(\Cl)C(=O)[O-]  80 ± 2  73 ± 2
CCC1NC(=C=N)C(=C=O)O1>>CCc1[nH+]c(=C=N)/c(=C\[O-])o1  239 ± 3  28 ± 3
C=C(NN)C(=N)CF>>C[C-]([NH+]=N)C(=N)CF  175 ± 2  7 ± 2
COC#CC(O)=S>>C=[O+]/[C-]=C/C(O)=S  269 ± 2  167 ± 2
C=C=C(CC(C)C)NO>>C=C/C(CC(C)C)=[NH+]\[O-]  96 ± 3  -85 ± 3
CCOC1=CC1>>C/C=[O+]/[C-]1CC1  267 ± 1  140 ± 8